Computed barriers and reaction energies (gas phase, no zero-point energy; relative to separate molecules; ±4 kJ/mol)

C=CS[C:2](N)=[S:3].ClCN1CC1[SH:1]>>C=CS[C@@:2](N)([S:1][C@@H]1CN1CCl)[SH:3]
broken S1-H4; formed S1-C2, H4-S3
ΔE -6 kJ/mol, barrier 148 kJ/mol

ClCN1CC1[SH:1].NC(=S)S[CH:3]=[CH2:2]>>NC(=S)S[C@@H:3]([S:1][C@@H]1CN1CCl)[CH3:2]
broken S1-H4; formed S1-C3, H4-C2
ΔE -113 kJ/mol, barrier 153 kJ/mol